Addition, calculated (gas phase, electronic energies; relative to separate molecules; closed-shell steps only; machine-learned potential)

reaction energy, barrier in kcal/mol
- B1C=COC1.C1PC2CP12 → B1CO[C@H](P2CP3C[C@@H]32)C1: -10.7 ± 0.7, 37.1 ± 0.7
- BC#CCCC.CC(O)(Br)C=O → CCCC#CBOCC(C)(O)Br: -54.2 ± 0.8, 7.2 ± 0.8
- C=C(C)/C=C\Cl.O/C=N/[SiH3] → CC(C)(/C=C\Cl)N([SiH3])C=O: -24.9 ± 0.7, 31.8 ± 0.7
- C=C1C=CNO1.OPCCS → C=C1CC(OPCCS)NO1: -11.2 ± 0.8, 44.2 ± 0.8
- N#CN1CCN1.O=NC(=S)CO → N=C(OCC(=S)N=O)N1CCN1: -18.3 ± 2.2, 43.4 ± 0.8
- NC1CN=N1.O=C1ON2CC12 → N[C@H]1C=NN1[C@]1(O)ON2C[C@@H]21: -2.0 ± 0.8, 44.4 ± 0.8